Calculated reactions, lowest barriers found (electronic energies, gas phase; reactants and products apart; closed-shell steps only; machine-learned potential, ±3 kJ/mol)

{
  "reactant": "C=C1BCCO1.O=C=NC1=CC1",
  "reactions_kj_mol": [
    {
      "product": "O=C1CC2=[O+]CC[BH-]2C2CC2=N1",
      "barrier": 0,
      "reaction_energy": -144,
      "type": "[4+3] cycloaddition"
    },
    {
      "product": "C=C1OCCB1C1C/C1=N/C=O",
      "barrier": 34,
      "reaction_energy": -161,
      "type": "addition"
    },
    {
      "product": "O=C1N=C2CC2CC2=[O+]CC[BH-]12",
      "barrier": 65,
      "reaction_energy": -142,
      "type": "[4+3] cycloaddition"
    },
    {
      "product": "C=C1OCCB1O/C=N/C1=CC1",
      "barrier": 70,
      "reaction_energy": -158,
      "type": "addition"
    }
  ]
}
{
  "reactant": "CCCC1=CCC(C)NC1",
  "reactions_kj_mol": [
    {
      "product": "C=CC(=C)CCC.CC=N",
      "barrier": 260,
      "reaction_energy": 134,
      "type": "retro-[4+2] cycloaddition"
    },
    {
      "product": "CCCC1=C[CH-]C(C)[NH2+]C1",
      "barrier": 294,
      "reaction_energy": 229,
      "type": "hydrogen shift"
    },
    {
      "product": "C=CC/C=C(\\CN)CCC",
      "barrier": 308,
      "reaction_energy": 83
    },
    {
      "product": "C/C=C(/CCC)C/N=C/C",
      "barrier": 446,
      "reaction_energy": 62
    }
  ]
}
{
  "reactant": "CCC1=CC[NH2+][BH2-]1",
  "reactions_kj_mol": [
    {
      "product": "C=CC(BN)CC",
      "barrier": 218,
      "reaction_energy": -84
    },
    {
      "product": "BNC/C=C/CC",
      "barrier": 219,
      "reaction_energy": -29
    }
  ]
}
{
  "reactant": "CCOC(F)(C=O)/C=C\\N",
  "reactions_kj_mol": [
    {
      "product": "CCO[C@]1(F)C=CN[C@@H]1O",
      "barrier": 153,
      "reaction_energy": -31
    },
    {
      "product": "CCO.N=C/C=C(/F)C=O",
      "barrier": 201,
      "reaction_energy": 92,
      "type": "loss of ethanol"
    },
    {
      "product": "CC=O.NC/C=C(\\F)C=O",
      "barrier": 232,
      "reaction_energy": 68,
      "type": "loss of acetaldehyde"
    },
    {
      "product": "CC=O.N/C=C\\C(F)=C/O",
      "barrier": 247,
      "reaction_energy": 78,
      "type": "loss of acetaldehyde"
    },
    {
      "product": "C=O.CCO/C(F)=C\\C=N",
      "barrier": 268,
      "reaction_energy": 120,
      "type": "loss of formaldehyde"
    },
    {
      "product": "CCOC(F)(C=O)CC=N",
      "barrier": 292,
      "reaction_energy": 12,
      "type": "[1,3] hydrogen shift"
    }
  ]
}